Computed reactions and their energies (gas phase, no zero-point energy; products apart; from a machine-learned potential, ±1 kcal/mol)

CC(=O)O[C@H]1CO[C@H](OS(=O)(=O)O)C1
  CC(=O)O[C@H]1CO[C@H](O)C1.O=S(=O)=O   ΔE = 27.6 kcal/mol